Computed reactions, easiest found (gas phase, no zero-point energy; reactants and products apart; machine-learned potential)

product, barrier, reaction energy (kcal/mol)

Reactions of C[C@@H]1C[C@](O)(C=O)N1C
C[C@@H]1C[C@@H](O)C(=O)N1C	36.1 ± 0.6	-36.9 ± 0.6
CNC(C)CC(=O)C=O	38.3 ± 0.6	-6.4 ± 0.6
C=NC(C)C/C(O)=C/O	50.6 ± 0.6	2.7 ± 0.6
CC1C=C(C=O)N1C.O	62.5 ± 0.7	23.4 ± 0.6
CC(C)N(C)C(=O)C=O	85.3 ± 0.7	-19.0 ± 0.6

* * *

Reactions of C=CCCF.N=C/C=C/CN
N=CCC(CN)C/C=C/CF	30.6 ± 0.8	-19.8 ± 0.8
N=CC(/C=C\N)CCCCF	37.0 ± 0.8	-25.9 ± 0.8

* * *

Reactions of ClC1=CO[C@@H]2[SiH2]C[C@H]12
ClC1=CC[SiH2]C=[O+][CH-]1	41.7 ± 0.6	31.1 ± 0.6
C=[SiH2].Clc1ccoc1	49.2 ± 2.1	29.9 ± 0.6
O=C[C@]1(Cl)[C@@H]2[SiH2]C[C@@H]21	52.4 ± 2.1	2.4 ± 0.6

* * *

Reactions of C/C(O)=C\NS.N1=C(C2=NN2)N1
CC(=O)C(NS)C1(C2=NN2)NN1	4.9 ± 0.8	-52.4 ± 0.8
C/C(=C\NS)OC1(C2=NN2)NN1	35.0 ± 0.9	-32.2 ± 0.8